Calculated reactions, lowest barriers found (electronic energies, gas phase; products apart; machine-learned potential)

reaction, barrier, reaction energy (kcal/mol)
CCC(=S)CNCNC>>C=C(S)CC.CNC=N  50.0 ± 0.6  2.5 ± 0.6
CCC(=S)CNCNC>>C=NCC(=S)CC.CN  52.3 ± 0.6  16.2 ± 0.6
CCC(=S)CNCNC>>C=NCNC.CCC=S  63.0 ± 0.7  22.2 ± 0.6
CCC(=S)CNCNC>>C=C.CNCNCC=S  68.8 ± 2.1  31.0 ± 0.6
CCC(=S)CNCNC>>CC.CN1CNCC1=S  95.3 ± 0.6  -12.7 ± 0.6
C=C(O)C#CC(C)/N=C(\C)S>>C=C(O)C#CC(C)NC(C)=S  26.9 ± 0.8  -13.3 ± 0.8
C=C(O)C#CC(C)/N=C(\C)S>>C=C(O)/C=C1\C(C)N1C(C)=S  43.5 ± 0.8  -3.8 ± 0.8
C=C(O)C#CC(C)/N=C(\C)S>>C[C@H]1C#CC(=O)C[C@@](C)(S)N1  52.0 ± 0.8  1.7 ± 0.8
C=C(O)C#CC(C)/N=C(\C)S>>C.C=C(O)C#CC(C)N=C=S  79.4 ± 0.8  2.4 ± 0.8